Isomers, calculated energies in kcal/mol (electronic energies, gas phase; best shapes found)

C[C@@]1(F)C(=O)[C@]2(N)OCC[C@@H]21 < C=C(F)C(=O)C1(N)CCCO1 < C[C@@]1(F)N[C@@]2(CCCO2)C1=O < C=C(F)C(=O)C(=N)OCCC < C=CCC(N)(O)C(=O)C(=C)F < C=C(F)C(=O)C(=N)CCCO
0.0, 1.7 ± 0.8, 2.8 ± 0.8, 8.9 ± 0.8, 9.8 ± 0.8, 13.0 ± 0.8

---

OC(=[OH+])CC1=CCCC1 < O=C(O)C[C+]1CCCC1 < [OH+]=C1CC(C2CCC2)O1
0.0, 9.1 ± 0.4, 30.9 ± 0.4